Substituent effects on [R]C(O)COP(=O)(O)O (loss of water), calculated (gas phase, electronic energies; products apart; closed-shell steps only; lowest routes found; ±3 kJ/mol)

R = phenoxy: O=P(O)(O)OCC(O)Oc1ccccc1 → O.O=P(O)(O)O/C=C/Oc1ccccc1

| R | barrier (kJ/mol) | reaction energy (kJ/mol) |
|---|---|---|
| phenoxy | 312 | 92 |
| oxiranyl | 327 | 79 |
| ethyl | 331 | 81 |
| cyano | 337 | 51 |
| trifluoromethyl | 340 | 69 |
| methoxymethyl | 341 | 75 |